Reactions found by calculation (gas phase, no zero-point energy; reactants and products apart; closed-shell steps only; machine-learned potential)

C(N=[NH:1])=[O:2].Cl[CH:3]1ONS1 → Cl[C:3]1([NH:1]/N=C\[OH:2])ONS1 (addition): broken C3-H4; formed N1-C3, O2-H4; barrier 45.0 ± 0.7 kcal/mol   energy change -28.4 ± 0.6 kcal/mol

---

CC1=C([CH:1]([OH:2])[OH:3])C1 → CC1=C([CH:1]=[O:2])C1.[OH2:3] (loss of water): broken C1-O3, O2-H4; formed O3-H4; barrier 46.1 ± 0.3 kcal/mol   energy change +7.6 ± 0.3 kcal/mol

O[CH:2](C1=C([CH3:1])C1)[OH:3] → O/[CH:2]=C1/CC1=[CH2:1].[OH2:3] (loss of water): broken C1-H4, C2-O3; formed O3-H4; barrier 61.1 ± 0.3 kcal/mol   energy change +13.0 ± 0.3 kcal/mol

O[CH:2](C1=C([CH3:1])C1)[OH:3] → O/[CH:2]=C1\CC1=[CH2:1].[OH2:3] (loss of water): broken C1-H4, C2-O3; formed O3-H4; barrier 63.4 ± 0.3 kcal/mol   energy change +12.9 ± 0.3 kcal/mol

C[C:1]1=[C:2](C(O)[OH:3])C1 → C[C@H:1]1C[C@@:2]12[C@@H](O)[O:3]2 (rearrangement): broken O3-H4; formed C1-H4, C2-O3; barrier 68.4 ± 0.3 kcal/mol   energy change -2.1 ± 0.3 kcal/mol

C[C:1]1=[C:2](C(O)[OH:3])C1 → C[C@H:1]1C[C@@:2]12[C@H](O)[O:3]2 (rearrangement): broken O3-H4; formed C1-H4, C2-O3; barrier 69.7 ± 0.4 kcal/mol   energy change -2.4 ± 0.3 kcal/mol

CC1=C([CH:1](O)[OH:2])[CH2:3]1 → CC1=[CH:3]C/1=[CH:1]/O.[OH2:2] (loss of water): broken C1-O2, C3-H4; formed O2-H4; barrier 80.0 ± 0.3 kcal/mol   energy change +25.0 ± 0.3 kcal/mol

---

NC(P)(C[SH:3])/[C:1](N)=[CH:2]\O → N[C@@]1(P)C[S:3][C@:1]1(N)[CH2:2]O (rearrangement): broken S3-H4; formed C1-S3, C2-H4; barrier 32.1 ± 0.7 kcal/mol   energy change -1.1 ± 0.6 kcal/mol

N/C(=C/[OH:1])[C:2](N)(CS)[PH2:3] → N/C(C=[O:1])=[C:2](\N)CS.[PH3:3] (fragmentation): broken O1-H4, C2-P3; formed P3-H4; barrier 36.3 ± 0.7 kcal/mol   energy change +5.8 ± 0.7 kcal/mol

NC(P)(C[SH:3])/[C:1](N)=[CH:2]\O → N[C@@]1(P)C[S:3][C@@:1]1(N)[CH2:2]O (rearrangement): broken S3-H4; formed C1-S3, C2-H4; barrier 37.9 ± 0.7 kcal/mol   energy change -3.0 ± 0.6 kcal/mol

N/C(=C/[OH:1])[C:2](N)(P)[CH2:3]S → N/C(C=[O:1])=[C:2](\N)P.S[CH3:3] (loss of methanethiol): broken O1-H4, C2-C3; formed C3-H4; barrier 52.8 ± 0.7 kcal/mol   energy change +5.4 ± 0.7 kcal/mol

NC(P)(CS)/[C:1](N)=C\[OH:2] → N[C@@](P)(CS)[C@H:1](N)C=[O:2] ([1,3] hydrogen shift): broken O2-H3; formed C1-H3; barrier 68.1 ± 0.6 kcal/mol   energy change -2.3 ± 0.6 kcal/mol